[R]CSC(=O)CCC(C)=O ([1,3] hydrogen shift): calculated barriers for 5 substituents R (electronic energies, gas phase; closed-shell steps only; lowest routes found; from a machine-learned potential, ±4 kJ/mol)

R = mercapto: CC(=O)CCC(=O)SCS → CC(=O)C/C=C(\O)SCS

barrier, kJ/mol
CC(=O)CCC(=O)SCOC(C)=O → CC(=O)C/C=C(\O)SCOC(C)=O: 314
CC(=O)CCC(=O)SC[Si](C)(C)C → CC(=O)C/C=C(\O)SC[Si](C)(C)C: 312
CSC(=O)CCC(C)=O → CS/C(O)=C/CC(C)=O: 309
CC(=O)CCC(=O)SCC(C)=O → CC(=O)C/C=C(\O)SCC(C)=O: 323
CC(=O)CCC(=O)SCS → CC(=O)C/C=C(\O)SCS: 316